Computed activation energies (gas phase, no zero-point energy; relative to separate molecules; machine-learned potential, ±0.8 kcal/mol)

# C=CC(=C)OC.[N-]=[N+]=NCO

| product | barrier (kcal/mol) | kind |
|---|---|---|
| C=CC1(OC)CN=NN1CO | 22.0 | [3+2] cycloaddition |
| C=CC1(OC)CN1/N=N/CO | 47.5 | [2+1] cycloaddition |